Calculated reactions, lowest barriers found (electronic energies, gas phase; reactants and products apart)

reaction, reaction energy, barrier (eV)
S=C1C[C@@H]2C[C@H]1[C@@H](S)O2 >> O[C@@H]1CC(=S)[C@H](C=S)C1  0.16 ± 0.03  1.54 ± 0.03
S=C1C[C@@H]2C[C@H]1[C@@H](S)O2 >> S=COC1CC=C(S)C1  0.06 ± 0.03  2.25 ± 0.03
S=C1C[C@@H]2C[C@H]1[C@@H](S)O2 >> O[C@H](S)[C@@H]1CC=CC1=S  -0.09 ± 0.03  2.57 ± 0.03
S=C1C[C@@H]2C[C@H]1[C@@H](S)O2 >> C=C(S)[C@H]1C=CO[C@@H]1S  0.59 ± 0.03  2.65 ± 0.09
S=C1C[C@@H]2C[C@H]1[C@@H](S)O2 >> SC1=C[C@@H]2C[C@H]1[C@@H](S)O2  0.36 ± 0.03  2.87 ± 0.03
S=C1C[C@@H]2C[C@H]1[C@@H](S)O2 >> SC1=C2C[C@@H](C1)O[C@@H]2S  2.39 ± 0.03  3.29 ± 0.03
S=C1C[C@@H]2C[C@H]1[C@@H](S)O2 >> O[C@H](S)[C@@H]1C=CCC1=S  0.13 ± 0.03  3.51 ± 0.03
C=C(F)C(O)C(=N)N(C)C >> C/C(F)=C/O.CN(C)C#N  0.65 ± 0.03  2.29 ± 0.03
C=C(F)C(O)C(=N)N(C)C >> C=C(F)C(O)C#N.CNC  0.90 ± 0.03  2.60 ± 0.03
C=C(F)C(O)C(=N)N(C)C >> CN(C)C1=N[C@@](C)(F)[C@H]1O  -0.19 ± 0.03  3.19 ± 0.03
C=C(F)C(O)C(=N)N(C)C >> C=C=C(O)C(=N)N(C)C.F  1.12 ± 0.03  3.42 ± 0.03
C=C(F)C(O)C(=N)N(C)C >> C=C(F)C=O.CN(C)C=N  0.71 ± 0.03  3.85 ± 0.03
C=C(F)C(O)C(=N)N(C)C >> C=C(F)C(O)C=N.C=NC  1.15 ± 0.03  4.11 ± 0.09
C=C(F)C(O)C(=N)N(C)C >> CN(C)C1=NC[C@@H](F)[C@@H]1O  -0.53 ± 0.03  4.67 ± 0.03
CC(C)=C(C)/C(N)=C(/O)C=O >> CC1=C(N)C(=O)C(O)C1(C)C  -0.71 ± 0.03  1.29 ± 0.03
CC(C)=C(C)/C(N)=C(/O)C=O >> C/C(=C(\N)C(O)=C=O)C(C)C  1.11 ± 0.03  1.86 ± 0.03
N#C[C@@H]1C[C@@H]1N.O=CC1=CCP1 >> N[C@H]1CC1=C=N[C@@H](O)C1=CCP1  1.12 ± 0.04  1.97 ± 0.04
N#C[C@@H]1C[C@@H]1N.O=CC1=CCP1 >> N[C@H]1C[C@H]1/C=N/[C@@H]1CPC1=C=O  -0.21 ± 0.04  2.03 ± 0.04
N#C[C@@H]1C[C@@H]1N.O=CC1=CCP1 >> N[C@H]1C[C@H]1/C=N/[C@]1(C=O)C=CP1  0.02 ± 0.04  2.06 ± 0.04
N#C[C@@H]1C[C@@H]1N.O=CC1=CCP1 >> N#C[C@H]1[C@@H](N)[C@@H]1[C@@H]1CP/C1=C/O  -0.73 ± 0.04  2.09 ± 0.04
CN(N)O.S=C=C1SC1=S >> NN(O)CSC(=S)C#CS  -0.95 ± 0.03  2.10 ± 0.09
C#CC(=O)C(C)(N)Cl >> C#CC(=O)C(C)=N.Cl  0.66 ± 0.02  1.30 ± 0.03
C#CC(=O)C(C)(N)Cl >> CC(=[NH2+])C([O-])=C=CCl  0.74 ± 0.03  1.51 ± 0.03
C#CC(=O)C(C)(N)Cl >> C=C=C=O.CC(=N)Cl  0.92 ± 0.02  2.30 ± 0.02
C#CC(=O)C(C)(N)Cl >> C=C(N)Cl.C=C=C=O  1.33 ± 0.02  2.65 ± 0.02
C#CC(=O)C(C)(N)Cl >> NC1(Cl)CC=CC1=O  -1.59 ± 0.02  3.36 ± 0.09
O=C=C1N(O)C=NOC1(F)F >> O=C(F)C1=C(F)ON=CN1O  -0.62 ± 0.03  1.63 ± 0.03
O=C=C1N(O)C=NOC1(F)F >> C#N.O=C1OC(F)(F)/C1=N\O  -1.51 ± 0.03  1.96 ± 0.04
O=C=C1N(O)C=NOC1(F)F >> N#CN=C(C(=O)F)C(=O)F.O  -3.22 ± 0.03  2.73 ± 0.04
C#CCC(=O)S.CC1=CCC1S >> CC1=C(S)CC1/C=C/CC(=O)S  -1.82 ± 0.04  1.43 ± 0.04
C#CCC(=O)S.CC1=CCC1S >> C=C(CC(=O)S)C1CC(S)=C1C  -1.85 ± 0.04  1.50 ± 0.04
C=CO/C(F)=C(/Br)CC >> C#C.CCC(Br)C(=O)F  0.29 ± 0.03  2.17 ± 0.03
C=CO/C(F)=C(/Br)CC >> C/C=C(\Br)C(=O)F.C=C  -0.35 ± 0.03  2.61 ± 0.03
C=CO/C(F)=C(/Br)CC >> C=CC(Br)(CC)C(=O)F  -1.32 ± 0.03  2.70 ± 0.09
CC#CC(N)(N)/N=C/N >> CC#CC(N)(N)NC=N  0.01 ± 0.03  2.08 ± 0.03
CC#CC(N)(N)/N=C/N >> CC=C=C(N)N.N#CN  0.53 ± 0.03  2.11 ± 0.03
CC#CC(N)(N)/N=C/N >> C=C=[C-]C(N)([NH3+])/N=C/N  1.96 ± 0.03  2.35 ± 0.03
CC#CC(N)(N)/N=C/N >> CC#CC(=N)N.N=CN  0.23 ± 0.03  2.41 ± 0.03
CC#CC(N)(N)/N=C/N >> CC#CC(=N)/N=C/N.N  0.25 ± 0.03  2.42 ± 0.03
CC#CC(N)(N)/N=C/N >> C/C=C1/N(C=N)C1(N)N  0.45 ± 0.03  2.85 ± 0.03
C=C(C)C(O)S.N#CC1SCS1 >> C=C(CC(=N)C1SCS1)C(O)S  -0.43 ± 0.04  1.55 ± 0.04
C=C(C)C(O)S.N#CC1SCS1 >> C[C@@H](CN=C=C1SCS1)[C@H](O)S  0.29 ± 0.04  1.92 ± 0.04
C=C(C)C(O)S.N#CC1SCS1 >> C=C(C)C(O)SC(=N)C1SCS1  -0.55 ± 0.04  1.98 ± 0.04
C=C(C)C(O)S.N#CC1SCS1 >> C=C(C)C(S)OC(=N)C1SCS1  -0.39 ± 0.04  2.25 ± 0.04
C=C(F)OC=S.NC1=NCSC1 >> C=C(F)OC(S)NC1=NCSC1  -0.55 ± 0.04  1.21 ± 0.04
C=C(F)OC=S.NC1=NCSC1 >> CC(F)(OC=S)N1CSCC1=N  -1.04 ± 0.04  1.22 ± 0.04
C=C(F)OC=S.NC1=NCSC1 >> C[C@@](F)(OC=S)[C@@]1(N)CSC=N1  -1.23 ± 0.04  1.72 ± 0.04
C=C(F)OC=S.NC1=NCSC1 >> CC(F)(OC=S)N1CSC=C1N  -0.58 ± 0.04  1.85 ± 0.04
C=C(F)OC=S.NC1=NCSC1 >> N[C@@]1(C[C@@H](F)OC=S)CSC=N1  -1.06 ± 0.04  1.85 ± 0.04